Computed reactions and barriers (gas phase, no zero-point energy; reactants and products apart; closed-shell steps only; machine-learned potential)

C(C=[CH2:4])=[CH2:3].CC(=O)OC(=O)C[c:1]1ccnc[cH:2]1 → CC(=O)OC(=O)C[C@:1]12C=CN=C[C@H:2]1[CH2:3]C=C[CH2:4]2 ([4+2] cycloaddition): formed C1–C4, C2–C3; activation energy 37.0 ± 1.2 kcal/mol, ΔE -10.7 ± 1.2 kcal/mol

CC[C@@H](F)[C@H:1]([OH:2])[SH:3] → CCC(F)[CH:1]=[S:3].[OH2:2] (loss of water): broken C1–O2, S3–H4; formed O2–H4; activation energy 39.5 ± 0.5 kcal/mol, ΔE 14.3 ± 0.5 kcal/mol

CC[C@H](F)[C@@H:1]([OH:2])[SH:3] → CCC(F)[CH:1]=[O:2].[SH2:3] (loss of hydrogen sulfide): broken C1–S3, O2–H4; formed S3–H4; activation energy 51.2 ± 0.6 kcal/mol, ΔE 13.8 ± 0.5 kcal/mol

CC[C@H:1]([F:2])[C@@H:3](O)S → CC/[CH:1]=[C:3](/O)S.[FH:2] (loss of hydrogen fluoride): broken C1–F2, C3–H4; formed F2–H4; activation energy 65.0 ± 0.5 kcal/mol, ΔE 12.3 ± 0.5 kcal/mol

CC[C@H:1](F)[C@@H:2](O)[SH:3] → CC/[C:1](F)=[CH:2]/O.[SH2:3] (loss of hydrogen sulfide): broken C1–H4, C2–S3; formed S3–H4; activation energy 65.4 ± 0.5 kcal/mol, ΔE 19.7 ± 0.5 kcal/mol

CC[C@H:1]([F:2])[C@H:3](S)[OH:4] → CC[C@H:1]([C@@H:3](S)[F:2])[OH:4] (rearrangement): broken C1–F2, C3–O4; formed C1–O4, F2–C3; activation energy 77.3 ± 0.5 kcal/mol, ΔE 0.6 ± 0.5 kcal/mol

CC[C@H](F)[C@@H:1]([OH:2])[SH:3] → CCC(F)[CH-:1][SH+:3][OH:2] ([1,2] shift of a group): broken C1–O2; formed O2–S3; activation energy 81.2 ± 0.6 kcal/mol, ΔE 46.7 ± 0.5 kcal/mol

C=C[OH:3].FC[CH2:1][F:2] → C=C[O:3][CH2:1]CF.[FH:2] (exchange): broken C1–F2, O3–H4; formed C1–O3, F2–H4; activation energy 62.4 ± 0.5 kcal/mol, ΔE -3.7 ± 0.5 kcal/mol

FC[CH2:1][F:2].O[CH:4]=[CH2:3] → O[CH:4]([F:2])[CH2:3][CH2:1]CF (two become one): broken C1–F2; formed C1–C3, F2–C4; activation energy 80.3 ± 0.6 kcal/mol, ΔE -33.2 ± 0.5 kcal/mol

FC[CH2:1][F:2].O[CH:4]=[CH2:3] → O[CH:4]([CH2:1]CF)[CH2:3][F:2] (two become one): broken C1–F2; formed C1–C4, F2–C3; activation energy 83.2 ± 0.5 kcal/mol, ΔE -25.3 ± 0.5 kcal/mol

FC[CH2:1]F.O[CH:3]=[CH2:2] → O[C@@H:3]([C@@H:1](F)CF)[CH3:2] (addition): broken C1–H4; formed C1–C3, H4–C2; activation energy 90.0 ± 0.5 kcal/mol, ΔE -26.0 ± 0.5 kcal/mol

FC[CH2:1]F.O[CH:3]=[CH2:2] → O[CH2:3][CH2:2][CH:1](F)CF (addition): broken C1–H4; formed C1–C2, H4–C3; activation energy 99.3 ± 0.6 kcal/mol, ΔE -23.5 ± 0.5 kcal/mol

C[NH:3]CSCS.C[SiH](S)[CH:2]=[CH2:1] → C[SiH](S)[CH2:2][CH2:1][N:3](C)CSCS (addition): broken N3–H4; formed C1–N3, C2–H4; activation energy 38.4 ± 0.8 kcal/mol, ΔE -23.8 ± 0.8 kcal/mol

CNCSC[SH:3].C[SiH](S)[CH:2]=[CH2:1] → CNCSC[S:3][C@@H:2]([Si@H](C)S)[CH3:1] (addition): broken S3–H4; formed C1–H4, C2–S3; activation energy 42.5 ± 0.8 kcal/mol, ΔE -25.1 ± 0.8 kcal/mol

C[NH:3]CSCS.C[SiH](S)[CH:2]=[CH2:1] → C[Si@H](S)[C@@H:2]([CH3:1])[N:3](C)CSCS (addition): broken N3–H4; formed C1–H4, C2–N3; activation energy 50.8 ± 0.8 kcal/mol, ΔE -14.9 ± 0.8 kcal/mol

C=C[SiH:1](C)S.CNCS[CH2:2]S → C=C[Si@@:1](C)(S)[C@H:2](S)SCNC.[H:3][H:4] (exchange): broken Si1–H3, C2–H4; formed Si1–C2, H3–H4; activation energy 72.7 ± 0.8 kcal/mol, ΔE 0.6 ± 0.8 kcal/mol

C1=C[CH:5]=[CH:4]C1.C[C:3](=O)[O:2]C(CBr)=[O:1] → C[C:3](=O)[C@H:4]1CC=C[C@H:5]1[O:1]C(CBr)=[O:2] (two become one): broken O2–C3; formed O1–C5, C3–C4; activation energy 34.1 ± 0.9 kcal/mol, ΔE -15.1 ± 0.9 kcal/mol

C1=[CH:2]C[CH:3]=C1.CC(=O)OC(=O)[CH2:1]Br → CC(=O)OC(=O)[C@H:1](Br)[C@H:2]1C=C[CH2:3]C1 (addition): broken C1–H4; formed C1–C2, H4–C3; activation energy 48.1 ± 0.9 kcal/mol, ΔE -20.8 ± 0.9 kcal/mol

C1=[CH:2]C[CH:3]=C1.O=C(CBr)OC(=O)[CH3:1] → O=C(CBr)OC(=O)[CH2:1][CH:3]1C=C[CH2:2]C1 (addition): broken C1–H4; formed C1–C3, H4–C2; activation energy 50.8 ± 0.9 kcal/mol, ΔE -17.2 ± 0.9 kcal/mol

C=C[C:5](C)=[CH2:4].C[Si:3](C)(C)[CH2:1][F:2] → C=C[C:5]1(C)[CH2:1][CH2:4]1.C[Si:3](C)(C)[F:2] (exchange): broken C1–F2, C1–Si3; formed C1–C4, C1–C5, F2–Si3; activation energy 42.1 ± 0.8 kcal/mol, ΔE -45.2 ± 0.8 kcal/mol

CC(C=[CH2:3])=[CH2:2].C[Si](C)(C)[CH2:1]F → CC(=C[CH2:3][CH:1](F)[Si](C)(C)C)[CH3:2] (addition): broken C1–H4; formed C1–C3, H4–C2; activation energy 50.2 ± 2.1 kcal/mol, ΔE -23.8 ± 0.8 kcal/mol

C=C(C)[CH:2]=[CH2:3].C[Si](C)(C)[CH2:1]F → C=C(C)[C@@H:2]([C@H:1](F)[Si](C)(C)C)[CH3:3] (addition): broken C1–H4; formed C1–C2, H4–C3; activation energy 53.4 ± 2.1 kcal/mol, ΔE -22.0 ± 0.8 kcal/mol

CC(C=[CH2:3])=[CH2:2].C[Si](C)(CF)[CH3:1] → C/C(=C/[CH3:3])[CH2:2][CH2:1][Si](C)(C)CF (addition): broken C1–H4; formed C1–C2, H4–C3; activation energy 58.3 ± 2.1 kcal/mol, ΔE -18.2 ± 0.8 kcal/mol